Calculated reactions (gas phase, electronic energies; closed-shell steps only)

reactant: CN(C)COCOCCO
product: CN(C)C.O=COCCO
barrier: 50.5 ± 0.7 kcal/mol

reactant: CN(C)COCOCCO
product: CN(C)C=O.COCCO
barrier: 77.6 ± 0.7 kcal/mol

reactant: CN(C)COCOCCO
product: C=CO.CN(C)COCO
barrier: 82.8 ± 0.7 kcal/mol

reactant: CN(C)COCOCCO
product: C=O.CN(C)COCCO
barrier: 86.9 ± 0.7 kcal/mol

reactant: CN(C)COCOCCO
product: C=O.COCOCN(C)C
barrier: 111.3 ± 0.7 kcal/mol

---

reactant: CP(C)COCOCC#N
product: C=C=N.CP(C)COC=O
barrier: 60.8 ± 0.7 kcal/mol

reactant: CP(C)COCOCC#N
product: COCP(C)C.N#CC=O
barrier: 77.3 ± 0.7 kcal/mol

reactant: CP(C)COCOCC#N
product: COCC#N.CP(C)C=O
barrier: 81.9 ± 0.7 kcal/mol

reactant: CP(C)COCOCC#N
product: CP(C)COC1N[C]CO1
barrier: 82.2 ± 0.7 kcal/mol

reactant: CP(C)COCOCC#N
product: CP(C)C/N=C1/COCO1
barrier: 84.2 ± 0.7 kcal/mol

reactant: CP(C)COCOCC#N
product: CP(C)COC1OCC1=N
barrier: 100.8 ± 0.7 kcal/mol

---

reactant: C/C=N/CON
product: CC1NCON1
barrier: 51.3 ± 0.4 kcal/mol

reactant: C/C=N/CON
product: C=O.CC#N.N
barrier: 61.0 ± 2.0 kcal/mol

reactant: C/C=N/CON
product: C=CNCON
barrier: 68.8 ± 0.4 kcal/mol

reactant: C/C=N/CON
product: C=CN=C.NO
barrier: 73.8 ± 0.4 kcal/mol

---

reactant: COCOCC(=O)OC
product: C=C(O)OC.COC=O
barrier: 70.8 ± 0.4 kcal/mol

reactant: COCOCC(=O)OC
product: COCO/C=C(/O)OC
barrier: 79.9 ± 0.4 kcal/mol

reactant: COCOCC(=O)OC
product: COC1(OC)COCO1
barrier: 81.0 ± 0.4 kcal/mol

reactant: COCOCC(=O)OC
product: COCO/C=C(\O)OC
barrier: 81.2 ± 0.4 kcal/mol

reactant: COCOCC(=O)OC
product: CO.COCOC=C=O
barrier: 81.4 ± 0.4 kcal/mol

reactant: COCOCC(=O)OC
product: C=O.COCC(=O)OC
barrier: 81.9 ± 0.4 kcal/mol

reactant: COCOCC(=O)OC
product: C.COC1OCC(=O)O1
barrier: 94.8 ± 0.4 kcal/mol

reactant: COCOCC(=O)OC
product: C=O.COCOC[C]O
barrier: 108.9 ± 0.4 kcal/mol

reactant: COCOCC(=O)OC
product: COCOCOC.[C-]#[O+]
barrier: 111.6 ± 0.4 kcal/mol